Computed reactions, easiest found (electronic energies, gas phase; relative to separate molecules; ±3 kJ/mol)

Reactant: C=NN(C)SN.ClC1(Cl)NS1
Product: CN(NCN1SC1(Cl)Cl)SN
Reaction energy: -59 kJ/mol
Barrier: 139 kJ/mol